Calculated start, saddle point and product (electronic energies, gas phase; machine-learned potential, ±0.018 eV)

NC[C@H]1N[C@@H]1[SiH3] → NC/C=N/C[SiH3]

16
reactant, positions in Å
C 0.5 -0.1 0.4
N 1.5 0.2 -0.7
C 0.0 0.5 -0.9
C 0.2 -1.6 0.7
N -1.1 -1.7 1.3
Si -0.3 2.3 -0.9
H 0.7 0.5 1.3
H 1.7 -0.7 -1.2
H -0.5 -0.2 -1.5
H 1.0 -2.0 1.3
H 0.1 -2.1 -0.3
H -1.1 -1.1 2.2
H -1.3 -2.6 1.6
H 0.5 3.0 0.1
H 0.1 2.8 -2.3
H -1.7 2.6 -0.8

16
transition state, 2.77 eV above the reactant
C 0.8 -0.2 0.4
N 1.9 -0.2 -0.5
C 0.3 0.3 -1.0
C 0.2 -1.6 0.8
N -1.2 -1.4 1.3
Si -0.2 2.1 -1.0
H 0.7 0.6 1.1
H 1.1 0.2 -1.8
H -0.5 -0.5 -1.3
H 0.9 -2.0 1.6
H 0.2 -2.2 -0.0
H -1.2 -0.8 2.2
H -1.6 -2.2 1.5
H 0.5 2.7 0.2
H 0.3 2.7 -2.2
H -1.6 2.3 -0.8

16
product, -0.32 eV relative to the reactant
C 0.1 -0.5 0.3
N 0.5 -0.6 -0.9
C 0.5 0.5 -1.8
C 0.2 -1.7 1.2
N -1.1 -1.8 1.9
Si 0.1 2.2 -1.1
H -0.3 0.4 0.7
H 1.4 0.6 -2.4
H -0.3 0.3 -2.5
H 1.0 -1.5 1.9
H 0.4 -2.6 0.7
H -1.2 -1.0 2.6
H -1.1 -2.6 2.5
H 1.1 2.6 -0.0
H 0.2 3.2 -2.2
H -1.2 2.4 -0.5

Bond lengths, start to saddle to product (Å; atoms in order): C1-C3 1.48, 1.60, 2.35; N2-H8 1.02, 1.61, 2.07; C3-H8 2.06, 1.12, 1.09